Isomers, calculated energies in kcal/mol (electronic energies, gas phase; best shapes found; machine-learned potential, ±0.4 kcal/mol)

N=C(S)C=C=O  0.0
Sc1ccon1  10.8
S=c1cco[nH]1  18.9
O=CC1N=C1S  24.3
[O-]/C=C\C1=N[SH+]1  46.9